Retro-[2+2] cycloaddition: 6 computed examples (gas phase, no zero-point energy; products apart; closed-shell steps only)

(barrier, reaction energy; kcal/mol)
CB[C@]1(OC)CO[C@H]1C | C=O.CB/C(=C/C)OC | 48.2 ± 2.1 | +5.6 ± 0.6
CC[C@@]1(C)S[C@](N)(F)S1 | CCC(C)=S.NC(F)=S | 37.4 ± 0.6 | +9.4 ± 0.6
CCC1(OC)CNO1 | C=N.CCC(=O)OC | 38.5 ± 2.1 | -45.0 ± 0.6
CN(O)C1=NCC1=O | C=C=O.CN(O)C#N | 49.6 ± 2.1 | +12.5 ± 0.6
CCN1CPC1(F)Cl | C=P.CC/N=C(/F)Cl | 65.7 ± 2.1 | +20.1 ± 0.6
C=C(C)C1(C)CNN1 | C=C(C)C(C)=N.C=N | 55.7 ± 2.1 | -15.1 ± 0.6